Calculated reactions, lowest barriers found (gas phase, electronic energies; products apart; closed-shell steps only; machine-learned potential, ±0.6 kcal/mol)

Reactant: CPC(CS)OC(C)C
Product: C/P=C\CS.CC(C)O
Barrier: 56 kcal/mol
Reaction energy: +15 kcal/mol

Reactant: CPC(CS)OC(C)C
Product: C/P=C/CS.CC(C)O
Barrier: 57 kcal/mol
Reaction energy: +14 kcal/mol

Reactant: CPC(CS)OC(C)C
Product: CPCC(S)OC(C)C
Barrier: 63 kcal/mol
Reaction energy: -2 kcal/mol

Reactant: CPC(CS)OC(C)C
Product: CC(C)O.CP/C=C\S
Barrier: 67 kcal/mol
Reaction energy: +13 kcal/mol

Reactant: CPC(CS)OC(C)C
Product: C=S.CPCOC(C)C
Barrier: 78 kcal/mol
Reaction energy: +28 kcal/mol

Reactant: CPC(CS)OC(C)C
Product: C/P=C\OC(C)C.CS
Barrier: 91 kcal/mol
Reaction energy: +19 kcal/mol

Reactant: CPC(CS)OC(C)C
Product: CC(C)OCP(C)CS
Barrier: 92 kcal/mol
Reaction energy: -5 kcal/mol

* * *

Reactant: CC/C(O)=C/CC=O
Product: CCC(=O)[C@H]1C[C@H]1O
Barrier: 18 kcal/mol
Reaction energy: +5 kcal/mol

Reactant: CC/C(O)=C/CC=O
Product: CCC1=CCC(O)O1
Barrier: 41 kcal/mol
Reaction energy: -5 kcal/mol

Reactant: CC/C(O)=C/CC=O
Product: CCC(=O)CCC=O
Barrier: 63 kcal/mol
Reaction energy: -10 kcal/mol

Reactant: CC/C(O)=C/CC=O
Product: C=CC(=O)CC.C=O
Barrier: 65 kcal/mol
Reaction energy: +23 kcal/mol

* * *

Reactant: C/C(CO)=C(/N)NNCO
Product: C[C@H](CO)[C@]1(N)NNCO1
Barrier: 40 kcal/mol
Reaction energy: -15 kcal/mol

Reactant: C/C(CO)=C(/N)NNCO
Product: C/C(CO)=C(/N)NN.C=O
Barrier: 48 kcal/mol
Reaction energy: +20 kcal/mol

Reactant: C/C(CO)=C(/N)NNCO
Product: CC(CO)C(=N)NNCO
Barrier: 49 kcal/mol
Reaction energy: -10 kcal/mol